Calculated barriers (electronic energies, gas phase; relative to the pair in contact; machine-learned potential, ±0.6 kcal/mol)

reaction, barrier (kcal/mol)
COC(=O)[SiH2]Cl.[C-]#N -> CC#N.O=C([O-])[SiH2]Cl | 11.8
CC#[O+].FC(F)(F)O[SiH2]Cl -> CC(=O)F.FC(F)=[O+][SiH2]Cl | 18.7
CC#[O+].FC(F)(F)O[SiH2]Cl -> CC(=[OH+])[SiH](Cl)OC(F)(F)F | 67.3
C[C+](C)C.Cl[SiH2]Br -> CC(C)C[Br+][SiH2]Cl | 18.4
CO[SiH2]Cl.O=N[O-] -> CON=O.[O-][SiH2]Cl | 19.4
C=[O+]C.[SiH3][SiH2]Cl -> C[O+](CCl)[SiH2][SiH3] | 18.7
C=[O+]C.[SiH3][SiH2]Cl -> C[O+](C[SiH3])[SiH2]Cl | 21.8
CC#[O+].FC(F)[SiH2]Cl -> C/C=[O+]/[SiH](Cl)C(F)F | 26.2
CC#[O+].FC(F)[SiH2]Cl -> [H][H].[O+]#CC[SiH](Cl)C(F)F | 56.1